[R]c1ccccn1 with hydrazine (addition): calculated barriers against R (gas phase, no zero-point energy; relative to separate molecules; closed-shell steps only; lowest routes found; ±0.8 kcal/mol)

R = acetoxy: CC(=O)Oc1ccccn1.NN → CC(=O)OC1=NC(NN)C=CC1

barrier, reaction energy (kcal/mol)
bromo: 40.9, 8.2
acetoxy: 42.3, 4.0
silyl: 42.5, 9.2
4-methylphenyl: 42.9, 11.1
trifluoromethoxy: 44.4, 6.9
vinyl: 47.9, 7.6